Computed reactions and their energies (electronic energies, gas phase; reactants and products apart; closed-shell steps only)

product, reaction energy (kcal/mol)

From NSC1=NC1
N#CC[NH2+][S-]	-10 ± 1
[C-]#[N+]CSN	-13 ± 1
C=N[C]SN	7 ± 1  (ring opening)
NSC1=CN1	37 ± 1  ([1,3] hydrogen shift)


From CC(O)(O)SCS
CC(=O)O.SCS	-4 ± 1  (loss of acetic acid)
CC(=O)SCS.O	-2 ± 1  (loss of water)
C=S.CC(O)(O)S	25 ± 1
C=C(O)SCS.O	19 ± 1  (loss of water)


From CN[C@@]1(Cl)C[C@H]2C[C@]1(C#N)O2
C/N=C1\C[C@H]2C[C@]1(C#N)O2.Cl	17 ± 1  (loss of hydrogen chloride)
C/N=C1/C[C@H]2C[C@]1(C#N)O2.Cl	19 ± 1  (loss of hydrogen chloride)
C=CCC(Cl)(NC)C(=O)C#N	-5 ± 1
CN[C@@]1(Cl)C=CC[C@@]1(O)C#N	-19 ± 1


From C=NCC(=C)N(CC)C(C)C
CCN(C(C)C)C12CCN1C2	15 ± 1
C=CC.C=NC/C(C)=N/CC	14 ± 1  (loss of propene)
C=C.C=NC/C(C)=N\C(C)C	15 ± 1  (loss of ethylene)
C#CN(CC)C(C)C.C=NC	39 ± 1
C=C1CNCCCN1C(C)C	-14 ± 1


From C=NCC(S)SC
CSC1CNCS1	-17 ± 1
C=NCC=S.CS	23 ± 1  (loss of methanethiol)
C=NCC([S-])[SH+]C	36 ± 1  ([1,3] hydrogen shift)
C=NC.CSC=S	14 ± 1
CN1CSC(S)C1	-11 ± 1
C=NC(CS)SC	-1 ± 1


From C[C@@H]([SiH3])[C@H](F)/N=C/ON(C)C
C=NC.C[C@@H]([SiH3])[C@H](F)NC=O	-30 ± 1
C[C@@H]([SiH3])[C@H](F)/N=[C-]/O[NH+](C)C	52 ± 1  ([1,3] hydrogen shift)
C=NC.C[C@@H]([SiH3])[C@H](F)/N=C/O	-21 ± 1
C=C[SiH3].CN(C)OC/N=C\F	32 ± 1
CC=[SiH2].CN(C)OC/N=C\F	50 ± 1


From C=C(C)C(=O)Cl.FN1OC1CS
C=C(C)C(=O)SCC1ON1F.Cl	-7 ± 1
C/C(C[C@@H](S)[C@H]1ON1F)=C(/O)Cl	-4 ± 1  (addition)


From CCC(C)C(Cl)(CC)CC
C/C=C(/CC)C(C)CC.Cl	20 ± 1  (loss of hydrogen chloride)
CCC(C)=C(CC)CC.Cl	18 ± 1  (loss of hydrogen chloride)


From C=CC1(C)COC(C)=N1
C=C/C(C)=N\[C]C.C=O	68 ± 1  (retro-[3+2] cycloaddition)
C[C@@]12C=C[C@@](C)(N1)OC2	10 ± 1
C=CC1(C)COC(=C)N1	15 ± 1  ([1,3] hydrogen shift)
C=C=NC(C)(C=C)CO	34 ± 1
C#C.CC1=NC(C)OC1	46 ± 1  (loss of acetylene)
CC1=NC(C)(CO)C=C1	-4 ± 1


From C[Si@@H]1OC[Si@@H](CO)C[C@H]1CO
C[Si@@H]1O[Si@@](C)(CO)C[C@H]1CO	-52 ± 1
C[Si@@H]1O[Si@@H](CCO)C[C@H]1CO	-45 ± 1
C=C1C[Si@H](CO)CO[Si@H]1C.O	9 ± 1  (loss of water)
C[Si](=O)[C@H](CO)C[Si@@H](C)CO	8 ± 1
C=O.C[Si@H]1CC[Si@H](CO)CO1	20 ± 1  (loss of formaldehyde)


From CC1=C(SO)CC1S
C=C(SO)/C(C)=C/S	-6 ± 1  (ring opening)
C[C@@H]1/C(=[S+]\O)C[C@H]1[S-]	45 ± 2  ([1,3] hydrogen shift)
C[C@@H]1/C(=[S+]/O)C[C@H]1[S-]	45 ± 2  ([1,3] hydrogen shift)
C=C1C(=S)CC1S.O	1 ± 1  (loss of water)
CC1=C(S)CC1=S.O	-7 ± 1  (loss of water)
C/C(C=S)=C(/C)SO	-10 ± 1


From CC(C)=C(C)OC(N)=S
CC(C)=C(C)OC(=N)S	13 ± 1  ([1,3] hydrogen shift)
CC(=O)C(C)C.N=C=S	6 ± 1
CC(C)=C(C)O.N=C=S	17 ± 1